Lowest calculated barriers found (gas phase, no zero-point energy; reactants and products apart; closed-shell steps only)

reactant: CC(=O)/C=C(\[O-])CC1CCC1
product: CC(=O)C/C([O-])=C/C1CCC1
barrier: 70.4 ± 0.5 kcal/mol
reaction energy: 14.7 ± 0.5 kcal/mol

reactant: CC(=O)/C=C(\[O-])CC1CCC1
product: CC(=O)C1CCC[CH-]CC1=O
barrier: 84.7 ± 2.0 kcal/mol
reaction energy: 35.4 ± 0.5 kcal/mol


reactant: CCC(C)N(O)CC
product: C/C=N/C(C)CC.O
barrier: 56.9 ± 0.6 kcal/mol
reaction energy: -27.6 ± 0.6 kcal/mol

reactant: CCC(C)N(O)CC
product: CC/N=C(\C)CC.O
barrier: 58.5 ± 0.6 kcal/mol
reaction energy: -26.3 ± 0.6 kcal/mol

reactant: CCC(C)N(O)CC
product: C/C=N\C(C)CC.O
barrier: 60.8 ± 0.6 kcal/mol
reaction energy: -24.0 ± 0.6 kcal/mol

reactant: CCC(C)N(O)CC
product: C=CCC.CCNO
barrier: 71.3 ± 0.6 kcal/mol
reaction energy: 22.5 ± 0.6 kcal/mol

reactant: CCC(C)N(O)CC
product: C=NC(C)CC.CO
barrier: 98.0 ± 0.6 kcal/mol
reaction energy: -7.6 ± 0.6 kcal/mol


reactant: CC1=CC=COC1(C)C#N
product: C/C(C#N)=C(C)/C=C\C=O
barrier: 25.9 ± 0.7 kcal/mol
reaction energy: 3.7 ± 0.7 kcal/mol

reactant: CC1=CC=COC1(C)C#N
product: CC1=C(C)OC(C#N)C=C1
barrier: 44.2 ± 0.8 kcal/mol
reaction energy: 0.8 ± 0.7 kcal/mol

reactant: CC1=CC=COC1(C)C#N
product: C=C(C#N)/C(C)=C\CC=O
barrier: 62.2 ± 0.7 kcal/mol
reaction energy: 7.2 ± 0.7 kcal/mol

reactant: CC1=CC=COC1(C)C#N
product: CC1=C(C#N)OC(C)C=C1
barrier: 64.8 ± 0.7 kcal/mol
reaction energy: -2.1 ± 0.7 kcal/mol

reactant: CC1=CC=COC1(C)C#N
product: C[C@]12C=CCO[C@@]1(C#N)C2
barrier: 66.7 ± 0.7 kcal/mol
reaction energy: 15.3 ± 0.7 kcal/mol

reactant: CC1=CC=COC1(C)C#N
product: C=C1C=CCOC1(C)C#N
barrier: 70.8 ± 0.7 kcal/mol
reaction energy: 4.3 ± 0.7 kcal/mol


reactant: C1=CNCCC1.CC1C(N)=C1P
product: C[C@H]1C(P)=C1N[C@@H]1CCCCN1
barrier: 38.1 ± 0.8 kcal/mol
reaction energy: -18.8 ± 0.8 kcal/mol

reactant: C1=CNCCC1.CC1C(N)=C1P
product: C[C@H]1C(N)=C1P[C@H]1CCCNC1
barrier: 69.9 ± 0.8 kcal/mol
reaction energy: -21.8 ± 0.8 kcal/mol


reactant: CCC(=O)SC#CF
product: CCC(=O)C(F)=C=S
barrier: 38.8 ± 0.6 kcal/mol
reaction energy: -21.3 ± 0.6 kcal/mol

reactant: CCC(=O)SC#CF
product: CC=C=O.FC=C=S
barrier: 52.3 ± 0.6 kcal/mol
reaction energy: 13.3 ± 0.6 kcal/mol

reactant: CCC(=O)SC#CF
product: C/C=C(\O)SC#CF
barrier: 75.4 ± 0.6 kcal/mol
reaction energy: 16.8 ± 0.6 kcal/mol


reactant: SC1=C[C@H]2N[C@@]12Br
product: N=C1C=CC1(S)Br
barrier: 24.5 ± 2.1 kcal/mol
reaction energy: -31.0 ± 0.5 kcal/mol

reactant: SC1=C[C@H]2N[C@@]12Br
product: Sc1cc[nH]c1Br
barrier: 28.6 ± 2.1 kcal/mol
reaction energy: -66.4 ± 0.5 kcal/mol

reactant: SC1=C[C@H]2N[C@@]12Br
product: SC1=CCN=C1Br
barrier: 56.5 ± 0.5 kcal/mol
reaction energy: -56.6 ± 0.5 kcal/mol

reactant: SC1=C[C@H]2N[C@@]12Br
product: S=C=C[C@H]1N[C@@H]1Br
barrier: 63.1 ± 0.6 kcal/mol
reaction energy: -18.6 ± 0.5 kcal/mol


reactant: C[C@@H](O)CC[C@H](C)O
product: C/C=C/CC(C)O.O
barrier: 68.5 ± 0.3 kcal/mol
reaction energy: 13.2 ± 0.3 kcal/mol

reactant: C[C@@H](O)CC[C@H](C)O
product: C=CCCC(C)O.O
barrier: 72.7 ± 0.3 kcal/mol
reaction energy: 16.4 ± 0.3 kcal/mol

reactant: C[C@@H](O)CC[C@H](C)O
product: C.CC(O)CCC=O
barrier: 88.7 ± 0.4 kcal/mol
reaction energy: 11.7 ± 0.3 kcal/mol

reactant: C[C@@H](O)CC[C@H](C)O
product: CC=O.CCC(C)O
barrier: 91.9 ± 0.3 kcal/mol
reaction energy: 15.3 ± 0.3 kcal/mol


reactant: C[C@H]1[C@@H]2CC[C@@H](O)[C@H]12
product: C[C@H]1CCC[C@H]2O[C@@H]12
barrier: 73.8 ± 0.3 kcal/mol
reaction energy: 1.1 ± 0.3 kcal/mol

reactant: C[C@H]1[C@@H]2CC[C@@H](O)[C@H]12
product: C=C[C@@H]1CCC[C@H]1O
barrier: 80.8 ± 0.3 kcal/mol
reaction energy: -2.8 ± 0.3 kcal/mol

reactant: C[C@H]1[C@@H]2CC[C@@H](O)[C@H]12
product: CC[C@H]1[C@H](C)[C@H]1C=O
barrier: 90.0 ± 0.4 kcal/mol
reaction energy: 4.4 ± 0.3 kcal/mol

reactant: C[C@H]1[C@@H]2CC[C@@H](O)[C@H]12
product: C[C@@H]1C[C@H]1CCC=O
barrier: 91.3 ± 0.4 kcal/mol
reaction energy: 8.2 ± 0.3 kcal/mol


reactant: CCC(=N)N.O=c1[nH][nH]c(=S)o1
product: CCC(=N)NC1(S)NNC(=O)O1
barrier: 41.6 ± 0.8 kcal/mol
reaction energy: -6.1 ± 0.8 kcal/mol

reactant: CCC(=N)N.O=c1[nH][nH]c(=S)o1
product: CCC(=N)NSC1NNC(=O)O1
barrier: 58.8 ± 0.8 kcal/mol
reaction energy: 3.3 ± 0.8 kcal/mol


reactant: CC[C@H](C)[C@@](S)(Cl)CNC
product: CC[C@H](C)[C@@](Cl)(CN)SC
barrier: 68.9 ± 0.7 kcal/mol
reaction energy: -4.2 ± 0.7 kcal/mol

reactant: CC[C@H](C)[C@@](S)(Cl)CNC
product: CCCC.CNCC(=S)Cl
barrier: 85.6 ± 0.7 kcal/mol
reaction energy: 19.7 ± 0.7 kcal/mol

reactant: CC[C@H](C)[C@@](S)(Cl)CNC
product: CC[C@@](Cl)(CNC)[C@H](C)S
barrier: 92.5 ± 0.7 kcal/mol
reaction energy: -1.4 ± 0.7 kcal/mol


reactant: C/N=C(\F)[BH2-][SH+]C(C)(C)Br
product: C/N=C(\F)BSC(C)(C)Br.[H][H]
barrier: 28.2 ± 0.7 kcal/mol
reaction energy: 4.2 ± 0.7 kcal/mol

reactant: C/N=C(\F)[BH2-][SH+]C(C)(C)Br
product: CC(C)(S)Br.C[N+]#C[BH2-]F
barrier: 29.4 ± 0.7 kcal/mol
reaction energy: -7.8 ± 0.7 kcal/mol

reactant: C/N=C(\F)[BH2-][SH+]C(C)(C)Br
product: Br.C/N=C(\F)[BH2-][S+]=C(C)C
barrier: 41.3 ± 0.7 kcal/mol
reaction energy: 12.2 ± 0.7 kcal/mol


reactant: CC1NC=C(C(=O)F)O1
product: C/C=[NH+]\C=C(/[O-])C(=O)F
barrier: 25.1 ± 0.7 kcal/mol
reaction energy: 10.2 ± 0.7 kcal/mol

reactant: CC1NC=C(C(=O)F)O1
product: CC1N=C/C(=C(/O)F)O1
barrier: 84.2 ± 0.6 kcal/mol
reaction energy: 13.0 ± 0.6 kcal/mol